Computed reactions, easiest found (gas phase, no zero-point energy; reactants and products apart; closed-shell steps only)

{"reactant": "CC1=NS1.CNOC=O", "reactions_ev": [{"product": "CC#N.CN(S)OC=O", "barrier": 1.84, "reaction_energy": -1.05, "error": 0.09}]}

{"reactant": "C=C=C(SF)C(F)C=C", "reactions_ev": [{"product": "F/C=C\\CCC#CSF", "barrier": 1.51, "reaction_energy": -0.01, "error": 0.03, "type": "[3,3] sigmatropic shift"}, {"product": "C=CC(F)C(=S)C(=C)F", "barrier": 2.17, "reaction_energy": -1.17, "error": 0.09, "type": "[1,3] shift of a group"}, {"product": "C#CC(=S)C(F)C=C.F", "barrier": 2.25, "reaction_energy": -0.01, "error": 0.03, "type": "loss of hydrogen fluoride"}, {"product": "C=C/C(F)=C(/C=C)SF", "barrier": 2.77, "reaction_energy": -0.91, "error": 0.03, "type": "[1,3] hydrogen shift"}, {"product": "C=C=CC(=C=C)SF.F", "barrier": 3.12, "reaction_energy": 0.92, "error": 0.03, "type": "loss of hydrogen fluoride"}, {"product": "C=C1CCC(F)=C1SF", "barrier": 3.21, "reaction_energy": -1.56, "error": 0.03}]}